Loss of methylamine: 10 computed examples (gas phase, no zero-point energy; products apart; closed-shell steps only; machine-learned potential)

(reaction energy, barrier; kJ/mol)
C#CC(O)(NC)C(O)=S → C#CC(=O)C(O)=S.CN: +60 ± 3, 180 ± 3
CN[C@](C)(C=O)[C@H](C)CF → C/C(C=O)=C(\C)CF.CN: +68 ± 3, 284 ± 3
CC(S)N(C)CN → C=NC(C)S.CN: +80 ± 2, 328 ± 9
NCC(O)C(=O)CO → CN.O=CC(=O)CO: +101 ± 2, 419 ± 2
CN[C@H](C)[C@H](C)CBNSC → C=CC(C)CBNSC.CN: +78 ± 3, 291 ± 3
CC(C)(F)CN → C=C(C)F.CN: +120 ± 2, 483 ± 2
C=C[C@](S)(CN)[C@@H](S)NC → C=CC(=S)C(S)NC.CN: +72 ± 3, 290 ± 3
C=CC(CN)C(=O)C(=O)NC → C=CC1CNC(=O)C1=O.CN: +64 ± 3, 236 ± 3
CNC(O)(F)CN → CN.NCC(=O)F: +39 ± 2, 169 ± 2
CCCC(Cl)(CC)NC → CC/C=C(/Cl)CC.CN: +106 ± 3, 339 ± 3